Computed barriers for different R in [R]C1=CC(=O)OC1=O with hydrogen sulfide (gas phase, electronic energies; relative to separate molecules; closed-shell steps only; lowest routes found; from a machine-learned potential, ±0.8 kcal/mol)

R = chloro: O=C1C=C(Cl)C(=O)O1.S → O=C(O)/C=C(/Cl)C(=O)S

| R | barrier (kcal/mol) | reaction energy (kcal/mol) |
|---|---|---|
| cyclopropyl | 43.9 | -0.4 |
| chloromethyl | 45.0 | -1.8 |
| oxiranyl | 55.3 | -2.4 |
| 2-oxopropyl | 55.4 | -0.4 |
| chloro | 56.5 | -3.1 |